Calculated reactions, lowest barriers found (gas phase, no zero-point energy; products apart; closed-shell steps only; ±0.8 kcal/mol)

From C[C@H]1C(=O)[C@H](F)ON[C@H]1C=O
  C[C@H](C=N)C(=O)[C@H](F)OC=O   barrier 55 kcal/mol, energy change -34 kcal/mol
  C/C=C(/O)C(F)O/N=C\C=O   barrier 58 kcal/mol, energy change 16 kcal/mol
  C[C@H](C(=N)C=O)C(=O)[C@@H](O)F   barrier 62 kcal/mol, energy change -35 kcal/mol
  C[C@@H](/C(O)=C/F)[C@H](C=O)N=O   barrier 64 kcal/mol, energy change 29 kcal/mol
  C[C@H]1C([O-])=C(F)O[NH2+][C@H]1C=O   barrier 66 kcal/mol, energy change 60 kcal/mol  (hydrogen shift)
  C/C=C(\O)C(F)ONC=C=O   barrier 76 kcal/mol, energy change 28 kcal/mol
  C/C=C(\O)C(=O)F.N=CC=O   barrier 77 kcal/mol, energy change -22 kcal/mol